Computed reactions, easiest found (electronic energies, gas phase; reactants and products apart; closed-shell steps only)

# CC1=NCC=N1.F/C(Br)=C\C=S
  C[C@]12N=CCN1[C@](F)(Br)C=CS2   ΔE -30 ± 1 kcal/mol   Ea = 13 ± 1 kcal/mol  ([4+2] cycloaddition)
  C[C@]12N=CCN1SC=C[C@]2(F)Br   ΔE -18 ± 1 kcal/mol   Ea = 26 ± 1 kcal/mol  ([4+2] cycloaddition)
  CC1=N[C@H]2CN1[C@H](C=S)[C@@]2(F)Br   ΔE -11 ± 1 kcal/mol   Ea = 29 ± 1 kcal/mol  ([4+2] cycloaddition)
  Cc1nccn1C(F)(Br)CC=S   ΔE -31 ± 1 kcal/mol   Ea = 41 ± 1 kcal/mol  (addition)
  CC1=NC[C@H]([C@@](F)(Br)C=C=S)N1   ΔE -19 ± 1 kcal/mol   Ea = 42 ± 1 kcal/mol  (addition)
  FC(Br)/C=C\SCC1=NCC=N1   ΔE -20 ± 1 kcal/mol   Ea = 51 ± 2 kcal/mol  (addition)

* * *

# CC[C@H](F)[C@H](C)C#CCN
  C/C=C\F.CC=C=CCN   ΔE 26 ± 1 kcal/mol   Ea = 65 ± 1 kcal/mol
  C#C[C@@H](C)[C@@H](F)CC.C=N   ΔE 25 ± 1 kcal/mol   Ea = 82 ± 1 kcal/mol

* * *

# CC/C(Cl)=C/C(C)=N
  CCC1(Cl)C=C(C)N1   ΔE 15 ± 1 kcal/mol   Ea = 51 ± 1 kcal/mol  (ring closure (ring of 4))
  CC(=N)CC1(Cl)CC1   ΔE 9 ± 1 kcal/mol   Ea = 86 ± 2 kcal/mol
  C/C(N)=C\C1(Cl)CC1   ΔE 12 ± 1 kcal/mol   Ea = 87 ± 1 kcal/mol
  C.CC/C(Cl)=C/C#N   ΔE 4 ± 1 kcal/mol   Ea = 89 ± 2 kcal/mol  (loss of methane)
  CC[C@H](Cl)[C@@H]1N=C1C   ΔE 20 ± 1 kcal/mol   Ea = 91 ± 1 kcal/mol

* * *

# CCN1[C@H](O)C[C@]1(C)CC
  CCNC(C)(CC)CC=O   ΔE -6 ± 1 kcal/mol   Ea = 39 ± 1 kcal/mol
  CCN(C=O)C(C)(C)CC   ΔE -19 ± 1 kcal/mol   Ea = 82 ± 1 kcal/mol

* * *

# C=COC#CO.c1cnoc1
  C=COC(=C=O)C1C=CON1   ΔE -24 ± 1 kcal/mol   Ea = 14 ± 1 kcal/mol  (addition)
  C=COC(=C=O)C1C=NOC1   ΔE -35 ± 1 kcal/mol   Ea = 28 ± 1 kcal/mol  (addition)
  OC#CO[C@H]1CN2C=C[C@@H]1O2   ΔE 9 ± 1 kcal/mol   Ea = 37 ± 1 kcal/mol  ([4+2] cycloaddition)
  C=COC#COC1CC=NO1   ΔE 0 ± 1 kcal/mol   Ea = 47 ± 1 kcal/mol  (addition)

* * *

# BC1(F)OC1=O
  O=C1[O+]2[BH2-]C12F   ΔE 1 ± 1 kcal/mol   Ea = 2 ± 1 kcal/mol  (ring closure (ring of 3))

* * *

# C#C[C@H](CC)[C@@](C)(Br)C(=O)Br
  CCC=C=CO/C(Br)=C(/C)Br   ΔE 28 ± 1 kcal/mol   Ea = 53 ± 1 kcal/mol  ([3,3] sigmatropic shift)
  C=C(Br)C(=O)Br.C=C=CCC   ΔE 27 ± 1 kcal/mol   Ea = 59 ± 1 kcal/mol
  C=C.C=C=CC(C)(Br)C(=O)Br   ΔE 27 ± 1 kcal/mol   Ea = 60 ± 1 kcal/mol  (loss of ethylene)
  C#C/C=C\C.C/C(Br)=C(/O)Br   ΔE 37 ± 1 kcal/mol   Ea = 62 ± 1 kcal/mol
  CC[C@H]1C(Br)=CC(=O)[C@]1(C)Br   ΔE -31 ± 1 kcal/mol   Ea = 64 ± 1 kcal/mol
  C#CC(CC)C(=O)C(C)(Br)Br   ΔE 8 ± 1 kcal/mol   Ea = 83 ± 1 kcal/mol

* * *

# CC1=CC=C(F)C1O
  CC1C=CC(F)=C1O   ΔE -4 ± 1 kcal/mol   Ea = 33 ± 1 kcal/mol  ([1,5] hydrogen shift)
  CC1=C(O)C(F)C=C1   ΔE -4 ± 1 kcal/mol   Ea = 35 ± 1 kcal/mol  ([1,5] hydrogen shift)
  CC1=CC(O)(F)C=C1   ΔE -8 ± 1 kcal/mol   Ea = 49 ± 1 kcal/mol  ([1,5] shift of a group)
  CC1(O)C=CC(F)=C1   ΔE -2 ± 1 kcal/mol   Ea = 52 ± 1 kcal/mol  ([1,5] shift of a group)
  C[C@]12C=C[C@H](F)[C@H]1O2   ΔE 9 ± 1 kcal/mol   Ea = 71 ± 1 kcal/mol

* * *

# C/[S+]=C1/OC[BH-](C)O1
  CSC1OCB(C)O1   ΔE -16 ± 1 kcal/mol   Ea = 38 ± 1 kcal/mol  (hydrogen shift)
  CSC(=O)OB(C)C   ΔE -36 ± 1 kcal/mol   Ea = 39 ± 1 kcal/mol
  CBOC1(SC)CO1   ΔE 16 ± 1 kcal/mol   Ea = 48 ± 1 kcal/mol  ([1,3] shift of a group)
  CSC1(C)OBCO1   ΔE -9 ± 1 kcal/mol   Ea = 54 ± 1 kcal/mol

* * *

# C1=NCN=CC1.C=C1CC(N)=N1
  CC1(N2C=CC=NC2)CC(N)=N1   ΔE -27 ± 1 kcal/mol   Ea = 36 ± 1 kcal/mol  (addition)

* * *

# C=C/N=C(\N)CC(C)O
  C/C=N\C(=N)CC(C)O   ΔE 5 ± 1 kcal/mol   Ea = 33 ± 1 kcal/mol  ([1,5] hydrogen shift)

* * *

# C=NN1[C@H](N)[C@H]1CC
  CCC(C=N)/N=N/C   ΔE -13 ± 1 kcal/mol   Ea = 37 ± 1 kcal/mol
  CC/C=C(N)/N=N\C   ΔE -5 ± 1 kcal/mol   Ea = 57 ± 2 kcal/mol
  C#N.CC[C@H]1N[C@@H]1N   ΔE -13 ± 1 kcal/mol   Ea = 60 ± 1 kcal/mol  (loss of hydrogen cyanide)
  C=NN1[C-](CC)C1[NH3+]   ΔE 65 ± 1 kcal/mol   Ea = 76 ± 1 kcal/mol  ([1,3] hydrogen shift)